Calculated reaction path (electronic energies, gas phase; machine-learned potential, ±2 kJ/mol)

CCNC(=O)OBr → CCN=C=O.OBr

Reactant (Å):
C -1.15 -1.15 0.79
C -0.91 -0.45 -0.54
N 0.47 -0.06 -0.74
C 0.95 1.06 -0.17
O 0.32 1.90 0.41
O 2.31 1.11 -0.39
Br 3.10 2.63 0.23
H -2.20 -1.42 0.89
H -0.56 -2.06 0.86
H -0.88 -0.49 1.61
H -1.51 0.46 -0.60
H -1.20 -1.09 -1.38
H 1.13 -0.72 -1.11

Transition state (Å), 215 kJ/mol above it:
C -0.99 -1.34 0.93
C -1.03 -0.44 -0.29
N 0.28 0.19 -0.49
C 0.42 1.43 -0.75
O 0.12 2.54 -0.92
O 2.30 0.97 -0.90
Br 3.27 1.67 0.46
H -1.95 -1.83 1.07
H -0.22 -2.10 0.81
H -0.76 -0.76 1.83
H -1.78 0.34 -0.17
H -1.28 -1.01 -1.18
H 1.49 0.05 -0.54

Product (Å), at 64 kJ/mol:
C -0.62 -1.10 0.88
C -1.14 -0.33 -0.32
N -0.19 0.71 -0.71
C -0.30 1.92 -0.73
O -0.30 3.08 -0.79
O 2.49 -0.38 -0.69
Br 3.15 0.54 0.74
H -1.31 -1.91 1.13
H 0.36 -1.53 0.67
H -0.53 -0.45 1.75
H -2.11 0.11 -0.11
H -1.25 -1.00 -1.17
H 1.62 0.04 -0.82

Changing bonds at start, saddle and product (Å; atoms numbered as listed): N3-H13 1.00, 1.23, 1.93; C4-O6 1.38, 1.94, 3.62; O6-H13 2.29, 1.27, 0.97


CSN1CC2=NCC(C2)S1 → C=C1CC(S/N=[S+]\C)C[N-]1 (ring opening)

Reactant (Å):
C 0.63 -2.31 -1.74
S 2.08 -1.34 -1.28
N 1.49 -0.08 -0.35
C 1.34 -0.27 1.13
C 0.02 0.39 1.33
N -0.03 1.64 1.65
C -1.03 2.24 0.75
C -1.01 1.25 -0.43
C -1.08 -0.04 0.37
S 0.72 1.24 -1.16
H 1.00 -3.06 -2.43
H 0.17 -2.80 -0.89
H -0.09 -1.68 -2.26
H 2.12 0.25 1.69
H 1.36 -1.34 1.32
H -0.70 3.24 0.49
H -2.03 2.30 1.19
H -1.75 1.40 -1.22
H -0.87 -0.95 -0.18
H -2.04 -0.12 0.89

Transition state (Å), 121 kJ/mol above it:
C 1.75 -1.71 -2.47
S 2.46 -0.67 -1.17
N 1.21 0.07 -0.35
C 0.59 -0.86 1.68
C -0.38 0.15 1.62
N -0.03 1.41 1.76
C -0.83 2.17 0.80
C -1.33 1.10 -0.20
C -1.62 -0.04 0.78
S -0.08 0.50 -1.37
H 2.58 -2.30 -2.84
H 0.99 -2.37 -2.05
H 1.33 -1.12 -3.29
H 1.56 -0.65 2.10
H 0.33 -1.88 1.45
H -0.20 2.93 0.33
H -1.69 2.66 1.26
H -2.16 1.41 -0.83
H -1.71 -1.01 0.31
H -2.52 0.18 1.36

Product (Å), at 62 kJ/mol:
C 1.15 -0.52 -4.10
S 2.10 -0.76 -2.59
N 1.15 -0.36 -1.31
C -0.55 -0.49 3.67
C -0.45 0.05 2.39
N -0.07 1.31 2.21
C -0.04 1.56 0.78
C -0.87 0.45 0.12
C -0.72 -0.70 1.11
S -0.42 0.08 -1.58
H 1.82 -0.77 -4.91
H 0.28 -1.18 -4.12
H 0.84 0.52 -4.19
H -0.32 0.12 4.53
H -0.86 -1.51 3.82
H 1.00 1.51 0.44
H -0.41 2.56 0.55
H -1.91 0.76 0.05
H 0.14 -1.32 0.85
H -1.60 -1.34 1.17

Changing bonds at start, saddle and product (Å; atoms numbered as listed): N3-C4 1.50, 2.33, 5.27


CC1=CCCC[SiH]1N → C/C=C/CCC[Si-]=[NH2+]

Reactant (Å):
C 2.32 -0.69 0.86
C 0.89 -0.51 0.42
C 0.10 -1.58 0.22
C -1.35 -1.58 -0.18
C -2.11 -0.28 0.09
C -1.46 0.92 -0.61
Si 0.24 1.21 0.12
N 1.35 2.10 -0.84
H 2.50 -0.20 1.81
H 3.01 -0.24 0.14
H 2.57 -1.75 0.96
H 0.54 -2.57 0.36
H -1.84 -2.40 0.35
H -1.42 -1.84 -1.24
H -3.14 -0.40 -0.24
H -2.14 -0.11 1.17
H -1.36 0.72 -1.68
H -2.08 1.81 -0.52
H 0.14 1.98 1.38
H 1.44 3.09 -0.71
H 1.57 1.83 -1.78

Transition state (Å), 307 kJ/mol above it:
C 2.32 -0.64 0.84
C 0.92 -0.59 0.31
C 0.05 -1.63 0.43
C -1.32 -1.57 -0.19
C -2.06 -0.24 0.07
C -1.52 0.93 -0.77
Si 0.37 0.89 -0.76
N 1.29 2.32 -0.72
H 2.60 0.29 1.34
H 3.03 -0.80 0.03
H 2.42 -1.46 1.56
H 0.37 -2.52 0.95
H -1.92 -2.40 0.17
H -1.22 -1.69 -1.28
H -3.12 -0.38 -0.15
H -1.98 0.00 1.13
H -1.89 0.87 -1.79
H -1.88 1.88 -0.36
H 0.33 0.60 0.85
H 1.12 3.09 -0.09
H 1.88 2.59 -1.49

Product (Å), at 153 kJ/mol:
C 2.26 -0.76 1.24
C 0.80 -0.70 0.97
C 0.16 -1.49 0.10
C -1.31 -1.44 -0.22
C -1.93 -0.05 -0.04
C -1.41 0.97 -1.06
Si 0.44 0.87 -1.58
N 1.03 2.24 -0.73
H 2.74 0.18 0.96
H 2.73 -1.57 0.68
H 2.46 -0.92 2.30
H 0.74 -2.24 -0.43
H -1.83 -2.17 0.39
H -1.45 -1.76 -1.26
H -3.02 -0.14 -0.11
H -1.73 0.30 0.98
H -1.96 0.82 -2.00
H -1.65 1.98 -0.73
H 0.24 0.06 1.51
H 0.50 2.81 -0.08
H 1.98 2.54 -0.81

Changing bonds at start, saddle and product (Å; atoms numbered as listed): C2-Si7 1.86, 1.90, 3.01; Si7-H19 1.48, 1.63, 3.19; C2-H19 2.77, 1.43, 1.08